Calculated reaction energies (gas phase, no zero-point energy; products apart; from a machine-learned potential)

{"reactant": "CC(=C=C1CN1)C(=S)CN", "reactions_kj_mol": [{"product": "C=[NH+]C#C/C(C)=C(/[S-])CN", "reaction_energy": 44, "error": 9, "type": "ring opening"}, {"product": "C/C(C1=C=[NH+]C1)=C(/[S-])CN", "reaction_energy": 23, "error": 3, "type": "[1,2] shift of a group"}, {"product": "C=C(C#CCN)C(=S)CN", "reaction_energy": -81, "error": 3}]}

{"reactant": "CCC(N)(O)CO", "reactions_kj_mol": [{"product": "CCC(=O)CO.N", "reaction_energy": 33, "error": 2, "type": "loss of ammonia"}, {"product": "CCC(=N)CO.O", "reaction_energy": 53, "error": 2, "type": "loss of water"}, {"product": "CC/C(O)=C/O.N", "reaction_energy": 76, "error": 2, "type": "loss of ammonia"}, {"product": "CC.NC(=O)CO", "reaction_energy": -3, "error": 2, "type": "loss of ethane"}, {"product": "C/C=C(\\O)CO.N", "reaction_energy": 80, "error": 2, "type": "loss of ammonia"}, {"product": "CC.N=C(O)CO", "reaction_energy": 50, "error": 2, "type": "loss of ethane"}, {"product": "CCC(=N)O.CO", "reaction_energy": 59, "error": 2, "type": "loss of methanol"}]}